Computed reactant, transition state and product (gas phase, electronic energies; ±0.6 kcal/mol)

C[C@@H]1[C@H](F)[C@@]1(C)P → CC(=P)C(C)CF

Start (Å)
C -1.2 0.6 -1.5
C -0.8 0.6 -0.0
C 0.5 1.1 0.4
F 1.3 1.5 -0.6
C 0.2 -0.4 0.5
C 0.9 -1.3 -0.5
P -0.1 -1.1 2.1
H -1.8 1.5 -1.7
H -0.4 0.6 -2.1
H -1.9 -0.2 -1.7
H -1.7 0.8 0.7
H 0.6 1.7 1.3
H 1.2 -0.8 -1.4
H 1.8 -1.7 0.0
H 0.3 -2.1 -0.7
H 1.2 -1.0 2.7
H -0.6 0.0 2.8

Saddle point (Å), 58.3 kcal/mol above the start
C -0.9 0.6 -1.5
C -0.8 0.5 0.0
C 0.2 1.5 0.6
F 0.3 2.6 -0.2
C -0.1 -0.7 0.5
C 0.8 -1.6 -0.3
P -0.3 -0.8 2.2
H -1.4 1.5 -1.8
H 0.0 0.6 -2.0
H -1.5 -0.2 -1.9
H -1.8 0.6 0.5
H 1.2 1.1 0.8
H 1.4 -1.0 -1.1
H 1.6 -2.1 0.3
H 0.3 -2.3 -0.8
H 0.9 -1.2 2.7
H -0.2 0.8 2.2

Product (Å), -9.9 kcal/mol from the start
C -1.1 0.2 -1.3
C -0.7 0.4 0.1
C 0.1 1.7 0.2
F -0.6 2.8 -0.3
C 0.0 -0.7 0.8
C 1.2 -1.3 0.0
P -0.6 -1.3 2.2
H -1.7 1.0 -1.7
H -0.2 0.1 -2.0
H -1.7 -0.7 -1.4
H -1.6 0.6 0.7
H 1.1 1.6 -0.3
H 1.9 -0.5 -0.2
H 1.7 -2.0 0.6
H 0.9 -1.7 -0.9
H 0.4 -2.3 2.4
H 0.4 1.9 1.3

Changing bonds at start, saddle and product (Å; atoms numbered as listed): C3-C5 1.50, 2.25, 2.48; P7-H17 1.41, 1.53, 3.48; C3-H17 2.80, 1.79, 1.09


C=C(O)C(=N)CCC → CCCC(=N)C(C)=O ([1,3] hydrogen shift)

Start (Å)
C 0.3 -2.7 0.8
C 0.9 -1.6 0.6
O 2.2 -1.4 0.3
C 0.2 -0.3 0.6
N -0.8 -0.0 1.4
C 0.7 0.8 -0.3
C -0.2 2.0 -0.5
C -1.5 1.7 -1.2
H 0.9 -3.7 0.8
H -0.7 -2.8 1.0
H 2.6 -2.3 0.3
H -1.0 -0.8 2.0
H 0.9 0.3 -1.3
H 1.7 1.1 0.1
H -0.5 2.4 0.5
H 0.3 2.8 -1.0
H -1.3 1.3 -2.3
H -2.1 0.9 -0.8
H -2.2 2.5 -1.3

Saddle point (Å), 58.4 kcal/mol above the start
C 0.7 -2.7 1.3
C 0.9 -1.5 0.6
O 2.2 -1.5 0.2
C 0.1 -0.3 0.5
N -1.0 -0.2 1.1
C 0.7 0.8 -0.3
C -0.3 2.0 -0.5
C -1.5 1.8 -1.4
H 0.7 -3.6 0.5
H -0.0 -2.9 2.1
H 2.1 -2.5 0.9
H -1.2 -1.1 1.6
H 0.9 0.4 -1.3
H 1.6 1.1 0.1
H -0.6 2.3 0.5
H 0.3 2.9 -0.9
H -1.1 1.5 -2.4
H -2.1 1.0 -1.0
H -2.1 2.7 -1.5

Product (Å), -10.7 kcal/mol from the start
C 0.8 -2.6 1.4
C 1.2 -1.4 0.6
O 2.3 -1.3 0.1
C 0.2 -0.3 0.4
N -0.9 -0.3 1.0
C 0.7 0.9 -0.3
C -0.4 2.0 -0.6
C -1.4 1.6 -1.6
H -0.1 -3.1 1.0
H 0.6 -2.4 2.4
H 1.6 -3.3 1.4
H -1.1 -1.2 1.5
H 1.1 0.6 -1.3
H 1.6 1.3 0.2
H -0.9 2.2 0.4
H 0.1 2.9 -0.9
H -1.0 1.4 -2.6
H -2.0 0.7 -1.3
H -2.2 2.4 -1.7

Changing bonds at start, saddle and product (Å; atoms numbered as listed): O3-H11 0.96, 1.28, 2.49; C1-H11 2.43, 1.49, 1.08


CC(C)=C(NCO)C(S)ON → C=O.CC(C)C(=N)C(S)ON (loss of formaldehyde)

Start (Å)
C -1.5 -1.0 -1.8
C -1.2 0.1 -0.8
C -2.4 1.0 -0.6
C -0.0 0.4 -0.3
N 0.1 1.4 0.7
C -0.4 1.2 2.0
O 0.5 0.4 2.8
C 1.2 -0.4 -0.6
S 2.5 0.7 -1.2
O 1.6 -1.1 0.6
N 2.8 -1.9 0.4
H -0.7 -1.8 -1.8
H -2.4 -1.5 -1.5
H -1.6 -0.7 -2.8
H -3.1 0.5 0.1
H -2.1 2.0 -0.2
H -2.9 1.2 -1.5
H 1.1 1.8 0.7
H -1.4 0.7 1.9
H -0.5 2.1 2.5
H 0.8 -0.3 2.3
H 1.1 -1.2 -1.3
H 3.4 -0.2 -1.4
H 3.5 -1.5 1.0
H 2.5 -2.8 0.8

Saddle point (Å), 39.2 kcal/mol above the start
C -1.2 -1.7 -0.7
C -1.2 -0.3 -0.1
C -2.4 0.5 -0.3
C 0.1 0.4 -0.1
N 0.2 1.5 0.7
C -0.6 1.5 2.1
O -1.0 0.3 2.4
C 1.3 -0.1 -0.8
S 2.1 1.3 -1.6
O 2.1 -0.7 0.2
N 3.2 -1.4 -0.5
H -0.3 -2.3 -0.4
H -2.0 -2.2 -0.4
H -1.2 -1.6 -1.8
H -3.3 -0.1 0.1
H -2.4 1.5 0.1
H -2.6 0.6 -1.4
H 1.1 1.9 0.7
H -1.3 2.3 1.9
H 0.2 1.9 2.7
H -1.2 -0.3 1.2
H 1.0 -0.8 -1.6
H 3.1 0.6 -2.1
H 4.0 -1.1 0.0
H 3.0 -2.4 -0.2

Product (Å), +14.8 kcal/mol from the start
C -1.0 -1.7 -0.6
C -1.0 -0.4 0.1
C -2.3 0.4 -0.4
C 0.2 0.5 -0.2
N 0.2 1.6 0.4
C -1.1 1.7 3.0
O -1.5 0.6 3.2
C 1.3 -0.1 -1.0
S 2.2 1.3 -1.8
O 2.1 -0.8 -0.1
N 3.1 -1.5 -0.8
H -0.1 -2.3 -0.3
H -1.9 -2.3 -0.3
H -1.0 -1.6 -1.7
H -3.2 -0.2 -0.1
H -2.4 1.3 0.1
H -2.3 0.6 -1.4
H 1.1 2.1 0.2
H -1.7 2.5 2.5
H -0.1 2.0 3.3
H -1.1 -0.5 1.1
H 1.0 -0.7 -1.8
H 3.1 0.5 -2.4
H 4.0 -1.2 -0.4
H 3.0 -2.5 -0.4

Changing bonds at start, saddle and product (Å; atoms numbered as listed): N5-C6 1.44, 1.60, 2.86; O7-H21 0.96, 1.39, 2.43; C2-H21 3.77, 1.25, 1.09